Computed reactions, easiest found (gas phase, no zero-point energy; reactants and products apart; closed-shell steps only)

CC/C(CN)=C(\C)C(F)S

| product | reaction energy (kJ/mol) | barrier (kJ/mol) | kind |
|---|---|---|---|
| CC/C(CN)=C(\C)C=S.F | 22 ± 3 | 188 ± 3 | loss of hydrogen fluoride |
| CCC(S)(CN)/C(C)=C\F | 7 ± 3 | 233 ± 9 | [1,3] shift of a group |
| CCC(=C/N)/C(C)=C\F.S | 52 ± 3 | 262 ± 3 | loss of hydrogen sulfide |
| CC[C@]1([C@H](C)[C@H](F)S)CN1 | 35 ± 3 | 327 ± 3 |  |
| C=N.CC/C=C(\C)C(F)S | 88 ± 3 | 425 ± 3 |  |

C=C1CCC(C)(Cl)C1=O

| product | reaction energy (kJ/mol) | barrier (kJ/mol) | kind |
|---|---|---|---|
| C=C1CC=C(C)C1=O.Cl | 49 ± 3 | 230 ± 3 | loss of hydrogen chloride |
| CC1(Cl)CCC2=C1OC2 | 197 ± 3 | 298 ± 3 | ring closure (ring of 4) |
| C=C(Cl)CCC(C)=C=O | 106 ± 3 | 329 ± 3 |  |
| C=C(Cl)CCC(=C)C=O | 95 ± 3 | 360 ± 3 |  |
| C[C@]1(Cl)C(=O)[C@]2(C)C[C@H]12 | 109 ± 3 | 386 ± 9 |  |

C/C(CS)=C1\CC=CC1O

| product | reaction energy (kJ/mol) | barrier (kJ/mol) | kind |
|---|---|---|---|
| C[C@]1([C@@H]2CC=C[C@@H]2O)CS1 | -6 ± 3 | 225 ± 3 |  |
| C/C(=C\S)C1=CC=CC1.O | 19 ± 3 | 251 ± 3 | loss of water |
| C/C(=C/S)C1=CC=CC1.O | 29 ± 3 | 254 ± 3 | loss of water |
| C/C(=C\C/C=C\C=O)CS | 42 ± 3 | 343 ± 3 |  |
| C=CC/C(C=O)=C(\C)CS | 36 ± 3 | 377 ± 3 |  |

NC1C=C=C(O)C(=O)OC1

| product | reaction energy (kJ/mol) | barrier (kJ/mol) | kind |
|---|---|---|---|
| NC1C=CC(=O)C(=O)OC1 | -132 ± 3 | 170 ± 3 | [1,3] hydrogen shift |
| N[C@H]1CO[C@@]2(O)C(=C=O)[C@@H]12 | 23 ± 3 | 231 ± 3 |  |
| O=C1NC(CO)C=C=C1O | 10 ± 3 | 239 ± 3 |  |
| N[C@H]1[C@@H]2C=C(O)C(=O)O[C@@H]12 | 56 ± 3 | 284 ± 3 |  |
| NC(C=O)/C=C/C(O)=C=O | 8 ± 3 | 299 ± 3 |  |

C1CSCO1.S=C1NSSS1

| product | reaction energy (kJ/mol) | barrier (kJ/mol) | kind |
|---|---|---|---|
| S[C@]1([C@H]2CSCO2)NSSS1 | -56 ± 3 | 293 ± 3 | addition |

C#CP(C)C(Cl)(C=S)ONC

| product | reaction energy (kJ/mol) | barrier (kJ/mol) | kind |
|---|---|---|---|
| C#CP(C)C(=C=S)ONC.Cl | 85 ± 3 | 174 ± 3 | loss of hydrogen chloride |
| C#CP(C)C(O)(Cl)C=S.C=N | -79 ± 3 | 214 ± 3 |  |
| C=C=PC.CNOC(Cl)=C=S | 149 ± 3 | 267 ± 3 |  |